Reactions found by calculation (gas phase, electronic energies; relative to separate molecules; closed-shell steps only; from a machine-learned potential)

reactant: C1CC1[CH:1]1CO1.COC(C=[CH2:3])=[CH2:2]
product: CO/C(=C/[CH3:3])[CH2:2][C:1]1(C2CC2)CO1
bonds: broken C1–H4; formed C1–C2, H4–C3
barrier: 60.3 ± 0.5 kcal/mol
reaction energy: -25.5 ± 0.5 kcal/mol

reactant: C1CC1[CH:3]1[CH2:1][O:2]1.C=C(OC)[CH:4]=[CH2:5]
product: C=C(OC)[CH2:4][CH2:5][CH2:1][C:3](C1CC1)=[O:2]
bonds: broken C1–O2, C3–H6; formed C1–C5, H6–C4
barrier: 60.6 ± 2.1 kcal/mol
reaction energy: -54.0 ± 0.5 kcal/mol

reactant: C1OC1C1C[CH2:1]1.COC(C=[CH2:3])=[CH2:2]
product: CO/C(=C/[CH3:3])[CH2:2][C@H:1]1C[C@@H]1[C@@H]1CO1
bonds: broken C1–H4; formed C1–C2, H4–C3
barrier: 65.6 ± 0.5 kcal/mol
reaction energy: -21.0 ± 0.5 kcal/mol

reactant: C1CC1[CH:1]1CO1.C=C(OC)[CH:2]=[CH2:3]
product: C=C(OC)[CH2:2][CH2:3][C:1]1(C2CC2)CO1
bonds: broken C1–H4; formed C1–C3, H4–C2
barrier: 86.3 ± 0.8 kcal/mol
reaction energy: -25.7 ± 0.5 kcal/mol